Calculated reactions (gas phase, electronic energies; relative to separate molecules; closed-shell steps only; machine-learned potential)

# C=C(C[SiH2]C)[C@H]1C[C@H]1N
1. C[SiH2]C/C(C)=C/CC=N; barrier 24.6 ± 0.7 kcal/mol
2. C[SiH2]C/C(C)=C\CC=N; barrier 43.4 ± 0.6 kcal/mol
3. C=C(C[SiH2]C)C(C)C=N; barrier 63.1 ± 0.6 kcal/mol

* * *

# C=C(C)CCN1OO1.N=C=C=CNN
1. C=C(CCN1OO1)CC(C=C=N)NN; barrier 35.5 ± 1.0 kcal/mol

* * *

# C=NOC(=O)C#CCN
1. C#N.NCC#CC(=O)O; barrier 34.7 ± 0.7 kcal/mol
2. C=NOC(O)=C=C1CN1; barrier 66.3 ± 0.7 kcal/mol

* * *

# CC[C@]1(Cl)C[C@H]2C[C@@H]1O2
1. C=CCC(Cl)(C=O)CC; barrier 52.6 ± 2.1 kcal/mol
2. C=CC(Cl)(CC)CC=O; barrier 54.4 ± 2.1 kcal/mol
3. CCC1=C[C@H]2C[C@@H]1O2.Cl; barrier 61.1 ± 0.6 kcal/mol

* * *

# CC(F)N(N)C(=N)O
1. CC(F)N(N)C(N)=O; barrier 31.7 ± 0.6 kcal/mol
2. CC(F)[NH+](N)C(=N)[O-]; barrier 41.3 ± 0.6 kcal/mol
3. C=CF.N/N=C(\N)O; barrier 69.0 ± 0.6 kcal/mol
4. C=CF.N=C(O)NN; barrier 82.7 ± 0.6 kcal/mol
5. CC(F)NN.N#CO; barrier 91.8 ± 0.6 kcal/mol

* * *

# C=C(C)OC(=C)C(CC)SF
1. C=C(C)OC(=C)C(=S)CC.F; barrier 53.3 ± 0.8 kcal/mol
2. C=C=C.CCC(SF)C(C)=O; barrier 59.0 ± 0.8 kcal/mol
3. C#CC.C=C(O)C(CC)SF; barrier 79.7 ± 0.8 kcal/mol

* * *

# C=C1C=NC1S.CCCN(O)S
1. CCCN(O)S[C@]1(C)C=N[C@H]1S; barrier 29.9 ± 2.2 kcal/mol
2. CCCN(O)SC[C@H]1C=N[C@@H]1S; barrier 37.1 ± 0.9 kcal/mol
3. CCCN(S)O[C@]1(C)C=N[C@H]1S; barrier 50.6 ± 0.9 kcal/mol

* * *

# C/N=C\C(F)NN
1. C/N=C\C=N/N.F; barrier 41.0 ± 0.5 kcal/mol
2. C=N/C=C/NN.F; barrier 48.3 ± 0.6 kcal/mol
3. CN=C=CNN.F; barrier 51.1 ± 0.5 kcal/mol
4. C=N/C=C\F.NN; barrier 53.9 ± 0.5 kcal/mol
5. C=N/C=C/F.NN; barrier 56.4 ± 0.5 kcal/mol

* * *

# C#C[C@H]1[C@H](C)[C@@H]1CN
1. C=C=CC(C=C)CN; barrier 60.0 ± 0.6 kcal/mol
2. C=CC(C)C=C=CN; barrier 82.3 ± 2.1 kcal/mol

* * *

# C[C@](N)(CCl)[C@H](N)F
1. CC(N)(C=N)CCl.F; barrier 44.8 ± 0.6 kcal/mol
2. C[C@](N)(Cl)C[C@H](N)F; barrier 64.0 ± 0.6 kcal/mol
3. C/C(=C\Cl)C(N)F.N; barrier 72.4 ± 0.6 kcal/mol

* * *

# CC(=O)CF.SC1CONS1
1. C[C@](O)(CF)S[C@H]1CONS1; barrier 39.7 ± 0.8 kcal/mol

* * *

# CCC/C=C(\CCN)N=C=S
1. CCCC#CCCN.N#CS; barrier 59.0 ± 0.8 kcal/mol